Computed reactions and their energies (electronic energies, gas phase; reactants and products apart; closed-shell steps only; machine-learned potential, ±0.6 kcal/mol)

From C=C(ON)C1(C)NO1
1. C=C(ON)C(=O)NC; reaction energy -60.7 kcal/mol
2. C=C(ON)/C(C)=[NH+]/[O-]; reaction energy -8.8 kcal/mol
3. C=C(NO)C(=C)ON; reaction energy -3.5 kcal/mol

---

From C=C1OP1.C=NC(O)F
1. C=C1OP1N(C)C(O)F; reaction energy -38.2 kcal/mol
2. O/C(F)=N/CCC1OP1; reaction energy -39.4 kcal/mol
3. CC1(C/N=C(/O)F)OP1; reaction energy -43.0 kcal/mol
4. O=C1CCN(C(O)F)P1; reaction energy -59.7 kcal/mol

---

From COC(=O)Cc1cccc(C(=O)N=[N+]=[N-])c1
1. COC(=O)Cc1cccc(-c2nnno2)c1; reaction energy 13.4 kcal/mol
2. COC(=O)Cc1cccc(N=C=O)c1.N#N; reaction energy -53.0 kcal/mol